Computed reactions, easiest found (electronic energies, gas phase; products apart; closed-shell steps only; from a machine-learned potential)

C=C(C)COC(O)CC

| product | reaction energy (kcal/mol) | barrier (kcal/mol) | kind |
|---|---|---|---|
| C=C(C)CO.CCC=O | +14.2 ± 0.4 | 46.5 ± 0.4 |  |
| C=C(C)C.CCC(=O)O | -14.3 ± 0.4 | 47.3 ± 0.4 |  |
| CCC1OCC(C)(C)O1 | -12.2 ± 0.4 | 53.2 ± 0.4 |  |
| CC[C@H]1OC[C@@H](C)CO1 | -9.8 ± 0.4 | 73.7 ± 0.4 |  |
| CC[C@H]1OC[C@H](C)CO1 | -10.5 ± 0.4 | 74.7 ± 0.4 |  |
| C[C@@H]1CO[C@H](O)[C@@H](C)C1 | -19.2 ± 0.4 | 110.0 ± 0.5 |  |


C[C@@]1(F)CC[C@@]1(C)S

| product | reaction energy (kcal/mol) | barrier (kcal/mol) | kind |
|---|---|---|---|
| CC(=S)CCC(C)F | -2.9 ± 0.6 | 65.6 ± 0.6 |  |
| CCC(C)(F)C(C)=S | -5.5 ± 0.6 | 67.0 ± 0.6 |  |
| C.CC1(F)CCC1=S | +20.9 ± 0.6 | 89.5 ± 2.1 | loss of methane |


FCO[Si]1(Br)NCC=C1F

| product | reaction energy (kcal/mol) | barrier (kcal/mol) | kind |
|---|---|---|---|
| C=O.FC1=CCN[Si]1(F)Br | +4.9 ± 0.7 | 27.9 ± 0.7 | loss of formaldehyde |
| FC1=CCN[SiH]1Br.O=CF | +38.9 ± 0.7 | 68.1 ± 0.7 |  |
| F/C=C/C/N=[Si](/Br)OCF | +49.5 ± 0.7 | 84.5 ± 0.7 |  |


[BH3-]OC(=[OH+])C#C

| product | reaction energy (kcal/mol) | barrier (kcal/mol) | kind |
|---|---|---|---|
| BOC(O)C#C | -20.5 ± 0.4 | 21.0 ± 0.4 | [1,3] hydrogen shift |
| BOC(O)=C=C | -19.5 ± 0.4 | 21.5 ± 0.4 | [1,5] hydrogen shift |


CCN1NCN=C1C

| product | reaction energy (kcal/mol) | barrier (kcal/mol) | kind |
|---|---|---|---|
| C=C.CC1=NNCN1 | +22.0 ± 0.6 | 58.7 ± 0.6 | loss of ethylene |
| CCN1[N-]C[NH+]=C1C | +25.3 ± 0.6 | 59.7 ± 0.6 | hydrogen shift |
| C/C=N\C(C)=N/CN | -7.4 ± 0.6 | 73.0 ± 0.6 |  |
| C=C1[N-]CN[NH+]1CC | +48.5 ± 0.6 | 74.5 ± 0.6 | [1,3] hydrogen shift |


C/N=C(/OC)C1=CC=CC1N

| product | reaction energy (kcal/mol) | barrier (kcal/mol) | kind |
|---|---|---|---|
| C/N=C(/OC)C1C=CC=C1N | -3.7 ± 0.8 | 29.0 ± 0.8 | [1,5] hydrogen shift |
| C=N/C(OC)=C1\CC=CC1N | +11.7 ± 0.8 | 40.2 ± 0.8 | [1,5] hydrogen shift |
| C/N=C(/OC)C1=CC(N)C=C1 | +2.1 ± 0.8 | 44.0 ± 0.8 | [1,5] shift of a group |
| C/N=C(/OC)C1=CC[C@@H]2N[C@H]12 | +13.7 ± 0.8 | 75.1 ± 0.8 |  |
| C\N=C(/C=C/C=C\C=N)OC | +8.7 ± 0.8 | 79.3 ± 2.2 |  |


C[C@@H](O)O[C@@](C)(/C=N/O)CF

| product | reaction energy (kcal/mol) | barrier (kcal/mol) | kind |
|---|---|---|---|
| CC(O)(/C=N/O)CF.CC=O | +10.3 ± 0.8 | 47.5 ± 0.8 | loss of acetaldehyde |
| C[C@@H](O)O[C@@](C)(/C=[NH+]/[O-])CF | +13.2 ± 0.8 | 59.0 ± 0.8 | [1,2] hydrogen shift |
| C=CO.CC(O)(/C=N/O)CF | +19.6 ± 0.8 | 60.4 ± 0.8 |  |
| C[C@@H](O)O[C@@](C)(C#N)CF.O | -29.5 ± 0.8 | 63.1 ± 0.8 | loss of water |
| CC(/C=N/O)=C\F.CC(O)O | +10.2 ± 0.8 | 70.2 ± 0.8 |  |
| CC(=C=NO)CF.CC(O)O | +30.1 ± 0.8 | 78.2 ± 0.8 |  |


C[C@@H](O)N1C(=O)ONC[C@@H]1C

| product | reaction energy (kcal/mol) | barrier (kcal/mol) | kind |
|---|---|---|---|
| C[C@@H](O)N(C(=O)O)[C@@H](C)C=N | -33.3 ± 0.8 | 57.0 ± 2.1 |  |
| C=CCNOC(=O)NC(C)O | +11.8 ± 0.8 | 83.4 ± 0.8 |  |